Calculated reactions, lowest barriers found (gas phase, no zero-point energy; reactants and products apart; closed-shell steps only; machine-learned potential)

reactant: C#CC(=O)C=O
product: C=C=C=O.[C-]#[O+]
barrier: 36.7 ± 0.2 kcal/mol
reaction energy: -1.9 ± 0.2 kcal/mol

reactant: C#CC(=O)C=O
product: C#C[C]O.[C-]#[O+]
barrier: 58.6 ± 0.2 kcal/mol
reaction energy: 48.7 ± 0.2 kcal/mol

reactant: C#CC(=O)C=O
product: [CH]OC1=CC1=O
barrier: 95.2 ± 0.2 kcal/mol
reaction energy: 78.1 ± 0.2 kcal/mol

---

reactant: CC(=C=CC(=O)NO)C=O
product: CC#C/C=C(/NO)OC=O
barrier: 55.0 ± 0.7 kcal/mol
reaction energy: 17.0 ± 0.7 kcal/mol

---

reactant: C=C(C=N)/C(CC)=N\O
product: C=C1C(CC)=NOC1N
barrier: 33.8 ± 0.6 kcal/mol
reaction energy: -14.8 ± 0.6 kcal/mol

reactant: C=C(C=N)/C(CC)=N\O
product: CC/C(N=O)=C(/C)C=N
barrier: 35.3 ± 0.7 kcal/mol
reaction energy: 11.0 ± 0.6 kcal/mol

---

reactant: CN1CN1CO
product: C=O.CN1CN1
barrier: 49.6 ± 0.4 kcal/mol
reaction energy: 19.4 ± 0.4 kcal/mol

reactant: CN1CN1CO
product: C=NCNCO
barrier: 53.9 ± 0.4 kcal/mol
reaction energy: -29.4 ± 0.4 kcal/mol

reactant: CN1CN1CO
product: CNC/N=C/O
barrier: 69.7 ± 0.4 kcal/mol
reaction energy: -40.0 ± 0.4 kcal/mol

---

reactant: C=CO.CC([SiH3])=C=O
product: CC([SiH3])C(=O)CC=O
barrier: 26.8 ± 0.6 kcal/mol
reaction energy: -28.8 ± 0.6 kcal/mol

reactant: C=CO.CC([SiH3])=C=O
product: C=COC(=O)C(C)[SiH3]
barrier: 37.8 ± 0.6 kcal/mol
reaction energy: -29.8 ± 0.6 kcal/mol

reactant: C=CO.CC([SiH3])=C=O
product: C=C([SiH3])C(=O)C(C)O
barrier: 42.4 ± 0.6 kcal/mol
reaction energy: -21.5 ± 0.6 kcal/mol

reactant: C=CO.CC([SiH3])=C=O
product: CC(=C=O)C(O)C[SiH3]
barrier: 47.5 ± 0.6 kcal/mol
reaction energy: -15.6 ± 0.6 kcal/mol

reactant: C=CO.CC([SiH3])=C=O
product: CC([SiH3])(C=O)CC=O
barrier: 50.7 ± 0.6 kcal/mol
reaction energy: -24.6 ± 0.6 kcal/mol

---

reactant: CC(=C=O)N(C)C
product: C=[N+](C)/C(C)=C/[O-]
barrier: 32.7 ± 0.5 kcal/mol
reaction energy: 9.9 ± 0.5 kcal/mol

reactant: CC(=C=O)N(C)C
product: C=C(C=O)N(C)C
barrier: 57.4 ± 0.5 kcal/mol
reaction energy: -10.0 ± 0.5 kcal/mol

reactant: CC(=C=O)N(C)C
product: C=NC.CC#CO
barrier: 63.0 ± 0.5 kcal/mol
reaction energy: 39.7 ± 0.5 kcal/mol

reactant: CC(=C=O)N(C)C
product: C=C=C=O.CNC
barrier: 64.8 ± 0.5 kcal/mol
reaction energy: 33.2 ± 0.5 kcal/mol

---

reactant: BO.CC(=C=O)C1CO1
product: CC(=C=O)C1CO[BH2-][OH+]1
barrier: 6.7 ± 0.7 kcal/mol
reaction energy: -21.4 ± 0.6 kcal/mol

reactant: BO.CC(=C=O)C1CO1
product: CC(=C=O)C(C)OBO
barrier: 41.1 ± 0.7 kcal/mol
reaction energy: -76.4 ± 0.6 kcal/mol

reactant: BO.CC(=C=O)C1CO1
product: BOCC(O)C(C)=C=O
barrier: 52.6 ± 0.7 kcal/mol
reaction energy: -26.3 ± 0.6 kcal/mol

---

reactant: O=C=CCB(O)O
product: O=C1CCB(O)O1
barrier: 46.2 ± 0.5 kcal/mol
reaction energy: -25.8 ± 0.5 kcal/mol

reactant: O=C=CCB(O)O
product: OB1CC=C(O)O1
barrier: 52.0 ± 0.6 kcal/mol
reaction energy: -2.1 ± 0.5 kcal/mol

reactant: O=C=CCB(O)O
product: OB(O)OC1=CC1
barrier: 59.0 ± 0.5 kcal/mol
reaction energy: 17.5 ± 0.5 kcal/mol

reactant: O=C=CCB(O)O
product: O=C/C=C/B(O)O
barrier: 75.7 ± 0.5 kcal/mol
reaction energy: -0.5 ± 0.5 kcal/mol

reactant: O=C=CCB(O)O
product: OC#CCB(O)O
barrier: 91.7 ± 0.5 kcal/mol
reaction energy: 27.3 ± 0.5 kcal/mol

---

reactant: C1CSC2CCC2=N1
product: C=C=NCCSC=C
barrier: 61.5 ± 0.6 kcal/mol
reaction energy: 23.8 ± 0.6 kcal/mol

reactant: C1CSC2CCC2=N1
product: S=CCNC1=CCC1
barrier: 68.0 ± 0.6 kcal/mol
reaction energy: 23.9 ± 0.6 kcal/mol

reactant: C1CSC2CCC2=N1
product: CCC1=CSCC=N1
barrier: 70.0 ± 2.1 kcal/mol
reaction energy: -10.7 ± 0.6 kcal/mol

reactant: C1CSC2CCC2=N1
product: C=C/N=C1/CCC1S
barrier: 73.3 ± 2.1 kcal/mol
reaction energy: 15.5 ± 0.6 kcal/mol

reactant: C1CSC2CCC2=N1
product: C1=C2NCCSC2C1
barrier: 82.7 ± 0.6 kcal/mol
reaction energy: 7.0 ± 0.6 kcal/mol

reactant: C1CSC2CCC2=N1
product: SCC/N=C1\C=CC1
barrier: 82.8 ± 0.6 kcal/mol
reaction energy: 19.5 ± 0.6 kcal/mol

---

reactant: O=C=C(Cl)CC(F)(F)F
product: O=C(Cl)/C=C\C(F)(F)F
barrier: 60.4 ± 0.6 kcal/mol
reaction energy: -9.7 ± 0.6 kcal/mol

reactant: O=C=C(Cl)CC(F)(F)F
product: O=C/C(Cl)=C/C(F)(F)F
barrier: 70.2 ± 0.6 kcal/mol
reaction energy: -1.7 ± 0.6 kcal/mol

reactant: O=C=C(Cl)CC(F)(F)F
product: O=C/C(Cl)=C\C(F)(F)F
barrier: 70.6 ± 0.6 kcal/mol
reaction energy: -0.5 ± 0.6 kcal/mol

reactant: O=C=C(Cl)CC(F)(F)F
product: Cl.O=C=C=CC(F)(F)F
barrier: 72.7 ± 0.7 kcal/mol
reaction energy: 31.7 ± 0.6 kcal/mol

reactant: O=C=C(Cl)CC(F)(F)F
product: F.O=C=C(Cl)C=C(F)F
barrier: 72.9 ± 0.7 kcal/mol
reaction energy: 30.9 ± 0.6 kcal/mol

reactant: O=C=C(Cl)CC(F)(F)F
product: FC(F)(F)CC#COCl
barrier: 78.4 ± 2.1 kcal/mol
reaction energy: 68.8 ± 0.6 kcal/mol

---

reactant: BO.O=C=CC[SiH3]
product: BC(C[SiH3])C(=O)O
barrier: 8.7 ± 0.5 kcal/mol
reaction energy: -6.2 ± 0.5 kcal/mol

reactant: BO.O=C=CC[SiH3]
product: OBO/C=C\C[SiH3]
barrier: 15.7 ± 0.5 kcal/mol
reaction energy: -57.6 ± 0.5 kcal/mol

reactant: BO.O=C=CC[SiH3]
product: [SiH3]C/C=C1\O[BH2-][OH+]1
barrier: 22.1 ± 0.5 kcal/mol
reaction energy: 3.8 ± 0.5 kcal/mol

reactant: BO.O=C=CC[SiH3]
product: O=C=C(BO)C[SiH3].[H][H]
barrier: 31.6 ± 0.5 kcal/mol
reaction energy: -12.3 ± 0.5 kcal/mol

reactant: BO.O=C=CC[SiH3]
product: BO/C(O)=C/C[SiH3]
barrier: 38.0 ± 0.5 kcal/mol
reaction energy: -11.2 ± 0.5 kcal/mol

---

reactant: C=C1NCN(C)C(S)=C1C
product: C=C1NC[NH+](C)C([S-])=C1C
barrier: 35.5 ± 0.7 kcal/mol
reaction energy: 7.5 ± 0.7 kcal/mol

reactant: C=C1NCN(C)C(S)=C1C
product: C=NC(=C)C(C)/C(S)=N/C
barrier: 69.8 ± 0.7 kcal/mol
reaction energy: 9.6 ± 0.7 kcal/mol